Lowest calculated barriers found (gas phase, no zero-point energy; reactants and products apart; from a machine-learned potential)

C=CNC(C)(CC)SC
  C=C/N=C(/C)CC.CS   activation energy 203 ± 3 kJ/mol, ΔE 74 ± 3 kJ/mol
  C=CNC(=C)CC.CS   activation energy 217 ± 3 kJ/mol, ΔE 85 ± 3 kJ/mol
  C=C(CC)SC.CC=N   activation energy 230 ± 3 kJ/mol, ΔE 64 ± 3 kJ/mol
  C/C=N/C(C)(CC)SC   activation energy 261 ± 3 kJ/mol, ΔE -19 ± 3 kJ/mol
  CC[C@]1(C)N[C@@H](C)CS1   activation energy 296 ± 3 kJ/mol, ΔE -83 ± 3 kJ/mol
  C=C[NH+](C)C(C)([S-])CC   activation energy 303 ± 3 kJ/mol, ΔE 119 ± 3 kJ/mol
  C=C/N=C(\C)SC.CC   activation energy 425 ± 3 kJ/mol, ΔE 51 ± 3 kJ/mol
FC1(Cl)C=N1.O/C=C/C(F)=S
  O=C[C@H](C(F)=S)[C@@H]1N[C@@]1(F)Cl   activation energy 70 ± 3 kJ/mol, ΔE -126 ± 3 kJ/mol
  O[C@H](/C=C(\F)S)C1=N[C@]1(F)Cl   activation energy 250 ± 3 kJ/mol, ΔE -41 ± 3 kJ/mol
CC1=C2CCC(=NC1)CC2
  C=C1CCC(=C)C2(C)CN12   activation energy 33 ± 3 kJ/mol, ΔE -110 ± 3 kJ/mol
  C[C@]12CN1[C@@]13CC[C@]12CC3   activation energy 210 ± 9 kJ/mol, ΔE 104 ± 3 kJ/mol
  C=C1CCC(=C)C(C)C=N1   activation energy 233 ± 4 kJ/mol, ΔE -162 ± 3 kJ/mol